Computed barriers and reaction energies (electronic energies, gas phase; products apart; ±3 kJ/mol)

C=C1N[C@H:1]([NH2:2])[O:3][C@]1(C)F>>C=C(N[CH:1]=[NH:2])C(C)(F)[OH:3]
broken C1–O3, N2–H4; formed O3–H4
reaction energy +18 kJ/mol; barrier 187 kJ/mol

C=C1N[C@H:1]([NH2:2])[O:3][C@:4]1(C)[F:5]>>C=C(N[CH:1]=[NH:2])[C:4](C)=[O:3].[FH:5]
broken C1–O3, N2–H6, C4–F5; formed F5–H6
reaction energy +34 kJ/mol; barrier 266 kJ/mol

C[C@]1(F)O[C@@H:3]([NH2:4])[NH:2]C1=[CH2:1]>>CC(F)(O[CH:3]=[NH:4])C([CH3:1])=[NH:2]
broken N2–C3, N4–H5; formed C1–H5
reaction energy +44 kJ/mol; barrier 275 kJ/mol

C=C1N[C@H](N)[O:1][C@@:2]1(F)[CH3:3]>>C=C(NC(N)[OH:1])[C:2](F)=[CH2:3]
broken O1–C2, C3–H4; formed O1–H4
reaction energy +80 kJ/mol; barrier 313 kJ/mol


CC#CN=C=[C:1]1[C][O:4][C:3][NH:2]1>>CC#CN=C=[C:1]=C=[O:4].[NH+:2]#[C-:3]
broken C1–N2, C3–O4
reaction energy -187 kJ/mol; barrier 84 kJ/mol

CC#CN=C=C1[C]O[C:2][NH:1]1>>CC#CN=C=C1[C]O[CH:2]=[N:1]1
broken N1–H3; formed C2–H3
reaction energy -145 kJ/mol; barrier 165 kJ/mol